Calculated start, saddle point and product (gas phase, electronic energies; ±3 kJ/mol)

C=C(C(CC)ON)N(C)C → CCC([O-])C(CN)=[N+](C)C ([1,4] shift of a group)

Reactant (Å):
C -0.6 -0.6 1.6
C 0.1 -0.3 0.5
C 0.0 1.1 -0.1
C -0.8 1.1 -1.4
C -2.3 0.7 -1.2
O -0.5 2.0 0.8
N 0.5 2.4 1.7
N 0.7 -1.3 -0.3
C 2.0 -0.9 -0.8
C 0.7 -2.6 0.3
H -1.2 0.2 2.1
H -0.6 -1.6 2.1
H 1.0 1.4 -0.3
H -0.8 2.1 -1.8
H -0.3 0.5 -2.1
H -2.3 -0.3 -0.9
H -2.7 1.3 -0.5
H -2.8 0.8 -2.1
H 0.2 3.3 2.0
H 0.2 1.8 2.6
H 2.4 -1.7 -1.5
H 1.9 -0.0 -1.5
H 2.8 -0.7 -0.1
H -0.3 -2.9 0.4
H 1.3 -2.7 1.2
H 1.2 -3.3 -0.4

Transition state (Å), 258 kJ/mol above it:
C -0.6 -0.5 1.6
C 0.1 -0.1 0.5
C -0.1 1.3 -0.1
C -1.0 1.2 -1.4
C -2.3 0.6 -1.2
O -0.8 2.0 0.8
N 0.2 1.3 2.8
N 0.9 -1.0 -0.3
C 2.0 -0.6 -1.0
C 0.9 -2.4 0.1
H -1.4 0.1 1.9
H -0.3 -1.4 2.1
H 0.8 1.7 -0.3
H -1.1 2.2 -1.7
H -0.4 0.6 -2.1
H -2.2 -0.5 -0.9
H -2.9 1.1 -0.4
H -2.9 0.6 -2.1
H 1.1 1.3 2.4
H -0.1 2.2 2.7
H 2.1 -1.2 -2.0
H 1.9 0.5 -1.3
H 3.0 -0.7 -0.5
H -0.1 -2.8 0.3
H 1.5 -2.6 1.0
H 1.4 -3.0 -0.7

Product (Å), at -3 kJ/mol:
C -0.6 -0.4 1.7
C 0.1 -0.0 0.4
C -0.2 1.4 -0.1
C -0.9 1.3 -1.4
C -2.3 0.6 -1.2
O -0.8 2.1 0.8
N -0.0 0.4 2.7
N 1.0 -0.8 -0.1
C 1.9 -0.4 -1.2
C 1.3 -2.2 0.4
H -1.6 -0.0 1.5
H -0.6 -1.4 1.9
H 0.8 1.9 -0.4
H -1.1 2.3 -1.8
H -0.4 0.7 -2.2
H -2.3 -0.4 -0.9
H -2.8 1.2 -0.4
H -2.9 0.7 -2.1
H 1.0 0.2 2.8
H -0.1 1.4 2.4
H 1.6 -0.9 -2.1
H 1.8 0.7 -1.4
H 2.9 -0.7 -0.9
H 0.3 -2.7 0.6
H 1.9 -2.2 1.3
H 1.8 -2.7 -0.4

Changing bonds at start, saddle and product (Å; atoms numbered as listed): O6-N7 1.44, 2.36, 2.71; C1-N7 3.16, 2.32, 1.46


ClC1C=CNO1 → Cl.c1cnoc1 (loss of hydrogen chloride)

Reactant (Å):
Cl -1.0 1.4 -1.7
C -0.9 -0.1 -0.7
C 0.6 -0.5 -0.6
C 1.0 -0.2 0.6
N -0.1 0.2 1.5
O -1.2 0.1 0.6
H -1.6 -0.8 -1.2
H 1.2 -0.9 -1.5
H 2.0 -0.3 1.0
H 0.0 1.1 1.7

Transition state (Å), 82 kJ/mol above it:
Cl -0.4 2.2 -1.1
C -0.9 -0.5 -0.6
C 0.5 -0.7 -0.7
C 0.9 -0.2 0.5
N -0.1 0.2 1.2
O -1.2 -0.0 0.6
H -1.7 -0.8 -1.3
H 1.1 -1.1 -1.5
H 1.9 0.0 0.9
H -0.2 1.0 1.9

Product (Å), at -83 kJ/mol:
Cl 0.3 3.0 2.4
C -1.0 -1.1 -0.7
C 0.3 -1.1 -1.0
C 0.9 -0.1 -0.2
N -0.1 0.5 0.4
O -1.3 -0.1 0.1
H -1.9 -1.7 -1.0
H 0.8 -1.8 -1.7
H 1.9 0.2 -0.2
H 0.0 2.0 1.7

Changing bonds at start, saddle and product (Å; atoms numbered as listed): Cl1-C2 1.85, 2.84, 5.36; N5-H10 1.02, 1.01, 1.93; Cl1-H10 3.57, 3.26, 1.30


CC1(O)OCSC(=O)C1=S → C[C@@]1(O)OCS[C@]12SC2=O

Reactant (Å):
C 1.5 0.5 0.1
C 0.1 0.3 0.7
O 0.1 0.8 2.0
O -1.0 1.0 0.0
C -1.0 1.0 -1.3
S -1.1 -0.7 -2.0
C -0.5 -1.8 -0.8
O -0.2 -2.9 -1.0
C -0.4 -1.2 0.6
S -0.8 -2.0 1.9
H 1.5 0.1 -0.9
H 1.7 1.6 0.1
H 2.2 0.0 0.7
H -0.4 0.2 2.5
H -1.8 1.5 -1.7
H -0.0 1.4 -1.8

Transition state (Å), 122 kJ/mol above it:
C 1.5 0.5 0.3
C -0.0 0.4 0.6
O -0.2 0.7 1.9
O -0.8 1.3 -0.2
C -1.0 0.9 -1.4
S -1.7 -0.8 -1.3
C 0.1 -1.8 -0.7
O 0.8 -2.5 -1.3
C -0.5 -1.1 0.4
S -1.1 -2.1 1.6
H 1.7 0.4 -0.7
H 1.8 1.5 0.6
H 2.0 -0.2 0.9
H -0.8 0.1 2.3
H -1.7 1.5 -1.9
H -0.1 0.8 -2.0

Product (Å), at 6 kJ/mol:
C 1.4 0.6 -0.3
C 0.1 0.4 0.5
O 0.4 0.5 1.8
O -0.9 1.3 0.1
C -1.3 1.1 -1.2
S -1.4 -0.8 -1.5
C 0.2 -2.3 0.4
O 1.1 -3.0 0.2
C -0.5 -1.0 0.0
S -1.2 -2.0 1.4
H 1.3 0.5 -1.4
H 1.8 1.6 -0.0
H 2.2 -0.1 0.0
H -0.4 0.1 2.3
H -2.3 1.5 -1.3
H -0.7 1.5 -1.9

Bond lengths, start to saddle to product (Å; atoms in order): S6-C7 1.77, 2.20, 2.83; S6-C9 2.80, 2.08, 1.76; C7-S10 2.70, 2.61, 1.76